Calculated reaction energies (gas phase, electronic energies; products apart; closed-shell steps only; from a machine-learned potential, ±0.6 kcal/mol)

C=CCC(F)C(C)(C)C

| product | reaction energy (kcal/mol) | kind |
|---|---|---|
| C=C/C=C/C(C)(C)C.F | 10.1 | loss of hydrogen fluoride |
| C=CC(C)(C)C.C=CF | 27.2 |  |
| CC1(C)CCCCC1F | -21.6 |  |
| C#C.CC(F)C(C)(C)C | 37.1 | loss of acetylene |